Calculated reaction energies (electronic energies, gas phase; ±0.6 kcal/mol)

reaction, reaction energy (kcal/mol)
O=[N+]([O-])c1cnn[nH]1>>[N-]=[N+]=CC(=N)[N+](=O)[O-],+13.1
O=[N+]([O-])c1cnn[nH]1>>[O-]N(O)C1=[N+]=NN=C1,+23.3
O=[N+]([O-])c1cnn[nH]1>>O=[N+]([O-])c1cn[nH]n1,-4.4
O=[N+]([O-])c1cnn[nH]1>>O=NOc1cnn[nH]1,-1.1